Lowest calculated barriers found (gas phase, electronic energies; relative to separate molecules; products apart, ions in contact; closed-shell steps only)

**SCC1BC1**

| product | barrier (kJ/mol) | reaction energy (kJ/mol) |
|---|---|---|
| [SH+]=CC1[BH2-]C1 | 49 ± 1 | -57 ± 1 |
| BC(=C)CS | 131 ± 2 | -60 ± 2 |

**O=NC1CCCN1CS**

| product | barrier (kJ/mol) | reaction energy (kJ/mol) |
|---|---|---|
| O=NC1CCC[NH+]1C[S-] | 141 ± 3 | 87 ± 3 |
| N=O.SCN1C=CCC1 | 205 ± 3 | 114 ± 9 |
| [O-][N+]1=CCCCN1CS | 247 ± 9 | 24 ± 3 |

**CCS[C@H](O)[C@H](C)O**

| product | barrier (kJ/mol) | reaction energy (kJ/mol) |
|---|---|---|
| CC(O)C=O.CCS | 204 ± 2 | 64 ± 2 |
| C/C(O)=C/O.CCS | 276 ± 2 | 87 ± 2 |
| C/C=C(/O)SCC.O | 311 ± 2 | 56 ± 2 |

**N=CC(N)=O.N=CCC(N)=O**

| product | barrier (kJ/mol) | reaction energy (kJ/mol) |
|---|---|---|
| N=CCC(=N)OC(N)C(N)=O | 90 ± 3 | -4 ± 3 |
| N=CCC(=N)OC(N)(O)C=N | 111 ± 3 | 84 ± 3 |

**C=CC1C(=C=O)C(=O)[BH-]2C[S+]21**

| product | barrier (kJ/mol) | reaction energy (kJ/mol) |
|---|---|---|
| C=C/C=C1/C(=O)[BH-]2C[S+]2C1=O | 167 ± 3 | -32 ± 3 |
| C=CC1=CC(=O)[BH-]2C[S+]21.[C-]#[O+] | 313 ± 3 | -1 ± 3 |
| C#C.O=CC1=C[S+]2C[BH-]2C1=O | 344 ± 3 | 182 ± 3 |
| C=C1C(=O)C2=C(O)[BH-]3C[S+]3C12 | 398 ± 3 | 47 ± 3 |

**CCN/C(C)=C(\N)OC**

| product | barrier (kJ/mol) | reaction energy (kJ/mol) |
|---|---|---|
| C.CC/N=C(\C)C(N)=O | 188 ± 9 | -110 ± 3 |
| C=C.COC(N)C(C)=N | 224 ± 3 | 68 ± 3 |
| C.C=N/C(C)=C(\N)OC | 363 ± 9 | 44 ± 3 |

**CC(=C=O)[Si@H]1C[C@@H]1N**

| product | barrier (kJ/mol) | reaction energy (kJ/mol) |
|---|---|---|
| CC(=C=O)[SiH](C)C=N | 157 ± 9 | -94 ± 2 |
| C=C(N)/[SiH]=C(/C)C=O | 191 ± 3 | 0 ± 2 |
| CC(=C=O)[SiH]1C=C1.N | 256 ± 2 | 64 ± 2 |

**CO[C@]1(Br)CN[C@@H]1S**

| product | barrier (kJ/mol) | reaction energy (kJ/mol) |
|---|---|---|
| COC(Br)(C=S)CN | 125 ± 2 | -34 ± 3 |
| COC1=C[NH2+]C1S.[Br-] | 180 ± 3 | 61 ± 3 |
| COC1(Br)C=NC1.S | 219 ± 2 | 82 ± 2 |
| C[OH+][C-](Br)CNC=S | 251 ± 9 | 188 ± 2 |
| CBr.O=C1CNC1S | 284 ± 3 | 18 ± 2 |
| CS[C@H]1NC[C@]1(O)Br | 298 ± 2 | -40 ± 2 |

**CNC(C)/C(P)=N\N**

| product | barrier (kJ/mol) | reaction energy (kJ/mol) |
|---|---|---|
| C.CN/C=C(\P)N=N | 248 ± 2 | 77 ± 2 |
| C.C/N=C/C(P)=N\N | 305 ± 9 | 44 ± 2 |

**C=NC1(S/C=C\C)NC1=C**

| product | barrier (kJ/mol) | reaction energy (kJ/mol) |
|---|---|---|
| C=NC1(S/C=C\C)CC1=N | 119 ± 9 | -23 ± 3 |
| C=C1N/C1=N/CC(C)C=S | 165 ± 3 | 15 ± 3 |
| C#CN/C(=N/C)S/C=C\C | 240 ± 3 | -28 ± 3 |
| C=CC=S.C=NC1NC1=C | 270 ± 3 | 92 ± 3 |

**CCSN=C=S.NC(F)C(=O)Cl**

| product | barrier (kJ/mol) | reaction energy (kJ/mol) |
|---|---|---|
| CCS/N=C(/S)NC(F)C(=O)Cl | 144 ± 4 | -18 ± 4 |

**C=C(CF)N1NO1**

| product | barrier (kJ/mol) | reaction energy (kJ/mol) |
|---|---|---|
| C=C(CF)/N=[NH+]\[O-] | 76 ± 9 | -196 ± 2 |
| C=C(CF)/N=[NH+]/[O-] | 82 ± 9 | -181 ± 2 |